Calculated relative energies of isomers, kcal/mol (gas phase, electronic energies; best shapes found)

Sc1cccnc1-c1ccco1  0.0
S=C1C=CC=N/C1=C1/CC=CO1  24.4 ± 0.8
S=C1CC=CN=C1c1ccco1  27.6 ± 0.8
C1=C[C@@H]2S[C@H]3C=COC3=C2N=C1  42.1 ± 0.9
[S-]c1cccnc1C1=CCC=[O+]1  59.5 ± 2.2

S/N=C1\CCNC1  0.0
[S-]/[NH+]=C1\CCNC1  5.3 ± 0.5
SNC1=CNCC1  7.8 ± 0.5
CCNCC#[N+][S-]  18.2 ± 0.5
SNC12CCN1C2  36.2 ± 0.5

CS(=O)c1cccnc1F  0.0
[CH2-][S+](O)c1cccnc1F  32.1 ± 0.7
C[S+]1OC2C=C[C-]1C(F)=N2  66.6 ± 0.8
[CH2-][S+]1OC2CC=NC(F)=C21  67.2 ± 0.7

CCOCN1S[C@@](C)(F)[C@@H]1N  0.0
CCON1CS[C@@](C)(F)[C@@H]1N  6.1 ± 0.8
C=C(F)C(N)N(CS)OCC  27.2 ± 0.8